Computed reactions and their energies (gas phase, no zero-point energy; products apart; machine-learned potential, ±0.6 kcal/mol)

reaction, reaction energy (kcal/mol)
CCOC(O)SCC -> CCO.CCSC=O | 3.8
CCOC(O)SCC -> CCOC=O.CCS | -2.2
CCOC(O)SCC -> C=C.CCSC(O)O | 18.1
CCOC(O)SCC -> CCO.CCOC=S | 14.2